Addition, calculated (electronic energies, gas phase; relative to separate molecules; ±0.8 kcal/mol)

reaction energy, barrier in kcal/mol
BrC1=N[C@H]2O[C@@H]12.NC1=NCCO1>>N=C1OCCN1[C@@]1(Br)N[C@H]2O[C@H]21  -34.7  5.4
N#CC1=CC1F.O=CNC(=S)S>>N#C[C@H]1[C@@H](F)[C@@H]1SC(=S)NC=O  -36.2  16.3
C=C=COC.[CH2-][S+](C)C>>[CH2-]/C(=C\OC)C[S+](C)C  -14.4  22.9
C=C([SiH3])C=O.C=CCC1CP1>>C[C@]([SiH3])(C=O)C/C=C/[C@H]1CP1  -24.1  30.2
C=CC(S)CC.N#C/C=C\ON>>CC/C(S)=C\CC(C#N)CON  -21.5  38.3
C=C(F)PC.C=CCC(N)N>>CPC(C)(F)C/C=C/C(N)N  -25.9  38.7